Isomers by computed energy, kcal/mol (electronic energies, gas phase; best shapes found; machine-learned potential, ±0.6 kcal/mol)

CCCN=C=NC  0.0
C=N/C(N)=C\CC  2.8
CCC1N/C1=N\C  21.5
CCC1=C(N)N1C  52.1

---

FC1=C2OCSC2CSC1  0.0
FC1CSCC=C1OC=S  6.0
C=C(F)C1=C(CS)SCO1  14.0
FC1=C(OCS)C=CSC1  15.4
C=C1SCO/C1=C(\F)CS  18.7
C=C(F)[C@H]1OCS[C@@H]1C=S  19.5

---

S/C=C1\CCCO1  0.0
S=CC1CCCO1  5.6
OCC/C=C\C=S  11.6
C=CCC(O)C=S  12.2
OCCCC=C=S  16.2
C=CCO/C=C\S  23.3

---

CC(C)=C1COCC1[SiH3]  0.0
C=C([SiH3])C(CO)=C(C)C  9.6
C=C(C)/C(CO)=C(\C)[SiH3]  10.0
CC1(C)CC([SiH3])=C1CO  12.6
C=C([SiH3])C1(C(C)C)CO1  18.3